Computed barriers for different R in [R]C1CS1 with cyanide (gas phase, electronic energies; relative to the pair in contact; lowest routes found; from a machine-learned potential, ±2 kJ/mol)

R = 4-pyridyl: [C-]#N.c1cc(C2CS2)ccn1 → N#CCC([S-])c1ccncc1

| R | barrier (kJ/mol) | reaction energy (kJ/mol) |
|---|---|---|
| fluoro | 35 | -149 |
| 2-oxopropyl | 52 | -110 |
| vinyl | 42 | -120 |
| trimethylsilyl | 48 | -104 |
| 4-pyridyl | 50 | -113 |
| oxiranyl | 48 | -116 |
| formyl | 35 | -140 |
| dihydroxyboryl | 69 | -79 |
| difluoromethyl | 39 | -135 |
| methoxycarbonyl | 43 | -133 |
| 4-fluorophenyl | 50 | -110 |
| allyl | 45 | -115 |
| mercapto | 48 | -119 |
| chloromethyl | 48 | -130 |
| ethynyl | 46 | -124 |
| dimethylamino | 52 | -111 |
| ethyl | 42 | -111 |